Calculated reactions, lowest barriers found (gas phase, electronic energies; products apart; ±2 kJ/mol)

OCOC1(F)CC1
  C=O.F.O=C1CC1   ΔE +146 kJ/mol, activation energy 177 kJ/mol
  C=O.OC1(F)CC1   ΔE +65 kJ/mol, activation energy 210 kJ/mol  (loss of formaldehyde)
  FC1=CC1.OCO   ΔE +210 kJ/mol, activation energy 374 kJ/mol